Lowest calculated barriers found (gas phase, no zero-point energy; reactants and products apart; closed-shell steps only; from a machine-learned potential)

CCC(CC)SC(P)NN
* CCC(S)CC.NNC=P, barrier 180 ± 3 kJ/mol, reaction energy 53 ± 3 kJ/mol
* CCC(S)CC.N/N=C/P, barrier 199 ± 3 kJ/mol, reaction energy 55 ± 3 kJ/mol
* CCC(CC)SC(=N)P.N, barrier 256 ± 3 kJ/mol, reaction energy -70 ± 3 kJ/mol
* CCC(CC)S[C-](P)N[NH3+], barrier 259 ± 3 kJ/mol, reaction energy 236 ± 3 kJ/mol
* CCC(CC)[SH+][CH-]P.N=N, barrier 275 ± 3 kJ/mol, reaction energy 280 ± 3 kJ/mol
* C/C=C/CC.NNC(P)S, barrier 286 ± 3 kJ/mol, reaction energy 94 ± 3 kJ/mol

---

O=C(F)[C@H]1CN[C@@H](S)C1=O
* O=C(F)[C@H]1C[NH2+][C@@H]([S-])C1=O, barrier 140 ± 3 kJ/mol, reaction energy 84 ± 3 kJ/mol
* O=C(F)C1CN=CC1=O.S, barrier 183 ± 3 kJ/mol, reaction energy 55 ± 3 kJ/mol
* O=C(F)[C@H]1CN[C@H]2S[C@]21O, barrier 184 ± 3 kJ/mol, reaction energy 16 ± 3 kJ/mol
* F.O=C1S[C@@H]2NC[C@H]1C2=O, barrier 194 ± 3 kJ/mol, reaction energy 37 ± 3 kJ/mol
* O=C1[C@H]2NC[C@@H]1[C@](O)(F)S2, barrier 212 ± 3 kJ/mol, reaction energy 37 ± 3 kJ/mol
* O=C1/C(=C(\O)F)CNC1S, barrier 288 ± 3 kJ/mol, reaction energy 30 ± 3 kJ/mol
* O=C1[C@H](S)N2C[C@@H]1[C@@]2(O)F, barrier 325 ± 3 kJ/mol, reaction energy 145 ± 3 kJ/mol
* O=CC(CNC=S)C(=O)F, barrier 334 ± 3 kJ/mol, reaction energy 3 ± 3 kJ/mol
* O=C(F)[C@H]1CN2[C@@H](S)[C@]12O, barrier 362 ± 3 kJ/mol, reaction energy 160 ± 3 kJ/mol

---

CC[C@]1(O)C(C)=CC[C@@H]1F
* CCC1(O)C=CC=C1C.F, barrier 255 ± 3 kJ/mol, reaction energy 57 ± 3 kJ/mol
* C/C=C1/C(C)=CCC1F.O, barrier 277 ± 3 kJ/mol, reaction energy 40 ± 3 kJ/mol
* CCC1=C(C)C=CC1F.O, barrier 287 ± 3 kJ/mol, reaction energy 65 ± 3 kJ/mol
* CC.CC1=C(O)C(F)C=C1, barrier 306 ± 3 kJ/mol, reaction energy 108 ± 3 kJ/mol
* CCC(=O)/C(C)=C\CCF, barrier 372 ± 3 kJ/mol, reaction energy 31 ± 3 kJ/mol
* CC.CC1=CCC(F)C1=O, barrier 379 ± 3 kJ/mol, reaction energy 43 ± 3 kJ/mol

---

C/C=C(\CC)C(C)(N)N
* C/C=C(\CC)C(C)=N.N, barrier 235 ± 3 kJ/mol, reaction energy 27 ± 3 kJ/mol
* CC[C@]1(N)[C@H](C)[C@@]1(C)N, barrier 331 ± 9 kJ/mol, reaction energy 35 ± 3 kJ/mol
* C/C=C/CC.CC(=N)N, barrier 333 ± 9 kJ/mol, reaction energy 30 ± 3 kJ/mol
* C.C/C=C(\CC)C(=N)N, barrier 372 ± 3 kJ/mol, reaction energy 13 ± 3 kJ/mol

---

C=CC(C)C(=S)C(=C)NC
* CN[C@@]12C[C@@H](C1)[C@H](C)C2=S, barrier 162 ± 9 kJ/mol, reaction energy -23 ± 3 kJ/mol
* C/[NH+]=C1\CC[C@H]2[C@H](C)[C@@]12[S-], barrier 186 ± 9 kJ/mol, reaction energy -5 ± 3 kJ/mol
* C/N=C1\C[C@H](C)[C@H](C)C1=S, barrier 229 ± 3 kJ/mol, reaction energy -77 ± 3 kJ/mol
* C/N=C1\C[C@H](C)[C@@H](C)C1=S, barrier 230 ± 3 kJ/mol, reaction energy -79 ± 3 kJ/mol
* C=C[C@H]1C[C@@]1([S-])/C(C)=[NH+]/C, barrier 231 ± 9 kJ/mol, reaction energy 80 ± 3 kJ/mol
* C=CC(C)C(=S)/C(C)=N\C, barrier 286 ± 3 kJ/mol, reaction energy 5 ± 3 kJ/mol

---

O=C=C=CCBr
* C=CC(Br)=C=O, barrier 206 ± 9 kJ/mol, reaction energy -44 ± 2 kJ/mol
* O=C=C1CC1Br, barrier 222 ± 9 kJ/mol, reaction energy 17 ± 2 kJ/mol
* O=C=C/C=C/Br, barrier 253 ± 2 kJ/mol, reaction energy -63 ± 2 kJ/mol
* Br.C=C=C=C=O, barrier 300 ± 9 kJ/mol, reaction energy 89 ± 2 kJ/mol

---

C[C@H](O)[C@](O)(F)OCN=S
* CC(O)C(=O)OCN=S.F, barrier 160 ± 9 kJ/mol, reaction energy 4 ± 9 kJ/mol
* C[C@@H]1OSNCO[C@@]1(O)F, barrier 161 ± 9 kJ/mol, reaction energy -94 ± 9 kJ/mol
* CC(O)C(=O)F.OCN=S, barrier 196 ± 9 kJ/mol, reaction energy 27 ± 9 kJ/mol
* C[C@H](O)[C@](O)(F)O/C=N/S, barrier 214 ± 9 kJ/mol, reaction energy -93 ± 9 kJ/mol
* C=NSO[C@@](O)(F)[C@H](C)O, barrier 225 ± 9 kJ/mol, reaction energy -47 ± 9 kJ/mol
* CCO.O=C(F)OCN=S, barrier 396 ± 9 kJ/mol, reaction energy 34 ± 9 kJ/mol

---

CC1=C2SC12C
* CC1=C(C)C1=S, barrier 125 ± 9 kJ/mol, reaction energy -156 ± 2 kJ/mol

---

C[C@]1(N)[C@@H](O)[C@@]1(F)NN
* C[C@@]1(N)/C(=N/N)[C@@H]1O.F, barrier 220 ± 3 kJ/mol, reaction energy 73 ± 3 kJ/mol
* C=C1[C@@H](O)[C@@]1(F)NN.N, barrier 310 ± 3 kJ/mol, reaction energy 131 ± 3 kJ/mol

---

CC1(N)CCONC1
* CC1(N)CC[NH+]([O-])C1, barrier 254 ± 9 kJ/mol, reaction energy 57 ± 2 kJ/mol
* CC(N)(CN)CC=O, barrier 257 ± 9 kJ/mol, reaction energy -128 ± 2 kJ/mol
* CC1=CNOCC1.N, barrier 310 ± 2 kJ/mol, reaction energy 67 ± 2 kJ/mol
* C[C@]1(N)CCO[C@H]1N, barrier 342 ± 2 kJ/mol, reaction energy -149 ± 2 kJ/mol
* C=CC(C)(N)CNO, barrier 358 ± 2 kJ/mol, reaction energy 67 ± 2 kJ/mol
* CCONCC(C)=N, barrier 434 ± 2 kJ/mol, reaction energy 58 ± 2 kJ/mol

---

C=C(Cl)C(=O)F.CC1BC(=N)C1
* CC1B/C(=[NH+]/C/C(Cl)=C(\[O-])F)C1, barrier 31 ± 4 kJ/mol, reaction energy 3 ± 4 kJ/mol
* C=C(Cl)C(=O)C(=N)CC(C)BF, barrier 52 ± 4 kJ/mol, reaction energy -273 ± 4 kJ/mol
* C=C(Cl)C(=O)/N=C1/BC(C)C1.F, barrier 92 ± 4 kJ/mol, reaction energy -14 ± 4 kJ/mol
* C=C(Cl)C1=[O+][BH-](F)C(=N)CC1C, barrier 95 ± 4 kJ/mol, reaction energy -321 ± 4 kJ/mol

---

C=C(O/C(C)=N\C)SC
* C/N=C(/C)CC(=O)SC, barrier 183 ± 3 kJ/mol, reaction energy -89 ± 3 kJ/mol
* C=CSC.C=NC(C)=O, barrier 257 ± 3 kJ/mol, reaction energy 28 ± 3 kJ/mol